Calculated start, saddle point and product (gas phase, electronic energies; from a machine-learned potential, ±0.6 kcal/mol)

CC(=S)C(C)(C)C(C)C → C=CC.CC(C)=C(C)S (loss of propene)

Reactant (Å):
C -2.24 0.96 0.20
C -1.40 -0.29 0.26
S -2.10 -1.73 -0.04
C 0.07 -0.14 0.62
C 0.32 1.14 1.43
C 0.55 -1.31 1.48
C 0.93 -0.07 -0.69
C 1.07 -1.40 -1.43
C 0.47 0.99 -1.68
H -3.22 0.73 -0.21
H -1.76 1.74 -0.38
H -2.37 1.35 1.21
H 1.37 1.18 1.72
H -0.28 1.13 2.34
H 0.09 2.05 0.89
H 0.34 -2.27 1.02
H 1.63 -1.23 1.64
H 0.06 -1.29 2.45
H 1.93 0.22 -0.34
H 1.71 -1.26 -2.30
H 1.52 -2.17 -0.81
H 0.11 -1.76 -1.77
H 0.36 1.98 -1.23
H -0.48 0.71 -2.14
H 1.20 1.08 -2.49

Transition state (Å), 45.6 kcal/mol above it:
C -2.20 0.92 -0.07
C -1.35 -0.27 0.30
S -1.77 -1.79 -0.36
C -0.20 -0.12 1.04
C 0.19 1.22 1.60
C 0.50 -1.27 1.70
C 1.18 -0.20 -0.97
C 0.91 -1.44 -1.55
C 0.85 1.06 -1.69
H -3.09 0.59 -0.60
H -1.66 1.62 -0.72
H -2.51 1.47 0.81
H 1.27 1.33 1.62
H -0.15 1.30 2.64
H -0.23 2.06 1.05
H 0.30 -2.22 1.21
H 1.58 -1.11 1.75
H 0.15 -1.36 2.74
H 1.88 -0.14 -0.15
H 0.68 -1.45 -2.61
H 1.49 -2.29 -1.21
H -0.28 -1.77 -1.11
H 0.72 1.91 -1.02
H -0.05 0.94 -2.29
H 1.67 1.31 -2.37

Product (Å), at 20.8 kcal/mol:
C -2.37 1.14 -0.21
C -1.55 -0.02 0.28
S -1.86 -1.48 -0.68
C -0.68 0.01 1.30
C -0.31 1.27 2.03
C 0.04 -1.22 1.78
C 2.04 -0.32 -1.35
C 1.92 -1.56 -1.84
C 1.25 0.86 -1.82
H -3.39 0.81 -0.42
H -1.96 1.54 -1.15
H -2.42 1.94 0.52
H 0.78 1.38 2.04
H -0.62 1.21 3.08
H -0.74 2.16 1.59
H -0.56 -2.12 1.66
H 0.98 -1.37 1.24
H 0.30 -1.12 2.84
H 2.75 -0.15 -0.55
H 1.22 -1.77 -2.64
H 2.52 -2.38 -1.47
H -0.62 -1.99 -0.65
H 0.71 1.31 -0.99
H 0.53 0.56 -2.58
H 1.91 1.62 -2.24

Changing bonds at start, saddle and product (Å; atoms numbered as listed): C4–C7 1.57, 2.44, 3.81; C8–H22 1.09, 1.31, 2.84; S3–H22 2.81, 1.67, 1.34